[1,2] hydrogen shift: 12 computed examples (gas phase, electronic energies; closed-shell steps only)

barrier, reaction energy in kcal/mol
C/N=c1\nc[nH]n1CCS → C/N=c1\[nH][c-][nH+]n1CCS: 72.8 ± 0.7, 20.9 ± 0.7
C=CC1(C)CN(C)NC=N1 → C=CC1(C)C[NH+](C)N=C[N-]1: 50.0 ± 0.7, 14.2 ± 0.7
CN1CC=NNC1=C=C=S → CN1C[C]NNC1=C=C=S: 78.6 ± 0.7, 41.9 ± 0.7
CC1C=C1N(C#CN)CCF → CC1C=C1N([C]C=N)CCF: 71.9 ± 0.8, 13.3 ± 0.8
ClC1=CCN1 → ClC1=[NH+][CH-]C1: 57.1 ± 0.3, 30.7 ± 0.3
CCN(OC)C1=NNN1 → CCN(OC)C1N=[NH+][N-]1: 51.4 ± 0.6, 17.6 ± 0.7
[OH+]=C1[BH-]2OC21 → O[C@@H]1B2O[C@@H]21: 79.8 ± 2.0, 43.6 ± 0.4
C/N=c1\nc[nH]n1CCS → C/N=C1\[N-]CN=[N+]1CCS: 47.4 ± 0.7, 29.0 ± 0.7
CS[C@@]1(OC=O)[C@H]2CN21 → CSC1(OC=O)[C-]2C[NH+]21: 56.6 ± 0.6, 41.3 ± 0.6
OC1=CSBO1 → OC1[C]SBO1: 68.3 ± 0.4, 58.4 ± 0.4
O=[N+]([O-])/C=C/CS → [O-][N+]([O-])=CCC=[SH+]: 61.0 ± 0.5, 58.0 ± 2.1
NC1C[O+]=C(C#CCl)C[Si-]1Cl → N[C@@H]1COC(C#CCl)=C[Si@H]1Cl: 32.9 ± 0.8, -33.2 ± 0.8